[1,5] hydrogen shift, calculated reaction energy and barrier (gas phase, electronic energies; closed-shell steps only)

(reaction energy, barrier; kJ/mol)
NC1=C(C=S)C(=C=O)CC1 → NC1=CCC(C=O)=C1C=S: 16 ± 3, 308 ± 3
C=CC(C)=C=C=NC → C=CC(C)C#CN=C: 21 ± 2, 311 ± 2
CC1=NCC=C1 → Cc1ccc[nH]1: -50 ± 2, 152 ± 2
C=C(Br)/C(Br)=C(/C)C(C)=O → C=C(C(C)=O)/C(Br)=C(\C)Br: -3 ± 3, 284 ± 9
C=C(O)C(=O)/N=C\NNC → C=C(O)/C(O)=N/C=N/NC: 22 ± 3, 33 ± 3
CC1=NCC=C1 → CC1=CCC=N1: 11 ± 2, 124 ± 2